[R]C=CNCC=C: computed barriers for 20 substituents R (gas phase, no zero-point energy; closed-shell steps only; lowest routes found; ±0.03 eV)

R = ethynyl: C#C/C=C/NCC=C → C#C[C@@H]1C=NC[C@@H]1C

| R | barrier (eV) | reaction energy (eV) |
|---|---|---|
| methoxymethyl | 3.08 | -1.03 |
| amino | 2.89 | -1.05 |
| hydroxy | 2.92 | -1.09 |
| vinyl | 3.16 | -0.79 |
| acetoxy | 2.90 | -1.21 |
| isopropenyl | 3.08 | -0.80 |
| trimethylsilyl | 3.13 | -0.87 |
| carboxy | 3.18 | -0.69 |
| 4-fluorophenyl | 3.04 | -0.89 |
| methyl | 3.09 | -1.00 |
| fluoro | 2.99 | -1.19 |
| methoxycarbonyl | 3.18 | -0.73 |
| 2-furyl | 3.01 | -0.90 |
| ethynyl | 3.06 | -0.85 |
| carboxymethyl | 3.06 | -1.02 |
| silyl | 3.18 | -0.81 |
| formyl | 3.19 | -0.56 |
| hydroxymethyl | 3.18 | -0.93 |
| tert-butyl | 3.08 | -0.87 |
| acetyl | 3.20 | -0.68 |